Computed reactions, easiest found (gas phase, no zero-point energy; products apart; closed-shell steps only)

reaction, barrier, reaction energy (kcal/mol)
CC(=O)C(C)OC(C)(C)C -> C=C(C)C.CC(=O)C(C)O | 64.5 ± 0.4 | 14.5 ± 0.4
CC(=O)C(C)OC(C)(C)C -> C/C(O)=C(/C)OC(C)(C)C | 70.1 ± 0.4 | 11.9 ± 0.4
CC(=O)C(C)OC(C)(C)C -> C=C(O)C(C)OC(C)(C)C | 70.3 ± 0.4 | 11.6 ± 0.4
CC(=O)C(C)OC(C)(C)C -> C=CC(C)=O.CC(C)(C)O | 72.6 ± 0.4 | 14.8 ± 0.4
CC(=O)C(C)OC(C)(C)C -> C[C@@H]1OC(C)(C)C[C@]1(C)O | 77.7 ± 0.4 | -7.5 ± 0.4
CC(=O)C(C)OC(C)(C)C -> C=C=O.CCOC(C)(C)C | 88.5 ± 0.4 | 29.2 ± 0.4
CC(=O)C(C)OC(C)(C)C -> C.CC(=C=O)OC(C)(C)C | 90.8 ± 0.4 | 33.7 ± 0.4
CC(=O)C(C)OC(C)(C)C -> C[C@@H]1OC(C)(C)CO[C@@H]1C | 97.0 ± 2.0 | 2.3 ± 0.4
C/C=C(\N)PC(=S)C(C)O -> C/C=C1\[NH2+][C@@]([S-])([C@@H](C)O)P1 | 25.6 ± 0.7 | 23.5 ± 0.7
C/C=C(\N)PC(=S)C(C)O -> C/C=C(N)/P=C(/S)C(C)O | 37.0 ± 0.7 | 4.0 ± 0.7
C/C=C(\N)PC(=S)C(C)O -> CC/C(N)=P/C(=S)C(C)O | 50.2 ± 0.7 | -11.2 ± 0.7
C/C=C(\N)PC(=S)C(C)O -> C[C@@H]1O[C@H](C)C(=S)P[C@H]1N | 75.3 ± 0.7 | -3.5 ± 0.7